Calculated reaction energies (gas phase, electronic energies; relative to separate molecules; from a machine-learned potential, ±0.8 kcal/mol)

reactant: C=C[CH:3]=[CH2:4].OB(O)/[CH:2]=C\C=[CH2:1]
product: C=C[C@H:3]1[C@@H:2](B(O)O)C=C[CH2:1][CH2:4]1
bonds: formed C1-C4, C2-C3
reaction energy: -38 kcal/mol

reactant: C=C[CH:4]=[CH2:3].OB(O)/C=[CH:2]\C=[CH2:1]
product: C=C[CH:4]([CH2:1]C=[C:2]=CB(O)O)[CH3:3]
bonds: broken C2-H5; formed C1-C4, H5-C3
reaction energy: -15 kcal/mol